[1,5] hydrogen shift: 6 computed examples (electronic energies, gas phase; closed-shell steps only; from a machine-learned potential)

(barrier, reaction energy; kcal/mol)
C=C(S)N(C)/C=C\Cl>>C=C([S-])/[N+](C)=C\CCl  25 ± 1  11 ± 1
CC=C=NC(=S)Cl>>CC#C/N=C(\S)Cl  27 ± 1  6 ± 1
CS(=O)C#CCCCl>>C[S+](O)C#C[CH-]CCl  38 ± 1  26 ± 1
CC(=O)C#CCN>>CC(O)=C=C=CN  60 ± 1  13 ± 1
C=C(C)C#CCC#N>>CC(C)=C=C=CC#N  67 ± 1  4 ± 1
SCC#Cc1cccs1>>[S-]CC#CC1C=CC=[S+]1  85 ± 2  61 ± 2